Ring closure (ring of 6), calculated (gas phase, no zero-point energy)

barrier, reaction energy in kcal/mol
- CO/C(=C/C=[OH+])OC(C)=O → COC1=CC(O)[O+]=C(C)O1: 19 ± 1, 10 ± 1
- C=C=NC(C)=C=C=S → C=C1N=C(C)C#CS1: 22 ± 1, 9 ± 1
- CNCOC(=S)C#CF → C[NH+]1COC([S-])=C=C1F: 25 ± 1, 18 ± 1
- C=CC(=C)C(=O)NC(=C)C → C=CC1=C([O-])[NH+]=C(C)CC1: 42 ± 1, 9 ± 1
- C=C(O)/C(C)=C(/C)C(=C)OC → COC1=C(C)C(C)=C(O)CC1: 51 ± 2, -20 ± 1